Easiest reactions found, calculated (electronic energies, gas phase; reactants and products apart; closed-shell steps only)

CCO/C(O)=C(/O)Cl

| product | reaction energy (kcal/mol) | barrier (kcal/mol) |
|---|---|---|
| C=C.O=C(O)C(O)Cl | -12.5 ± 0.6 | 36.1 ± 0.6 |
| CCO.O=C=C(O)Cl | 25.7 ± 0.6 | 45.9 ± 0.6 |
| CCOC(O)=C=O.Cl | 26.3 ± 0.6 | 57.6 ± 0.6 |
| CCC(O)(Cl)C(=O)O | -43.8 ± 0.6 | 65.7 ± 2.1 |

* * *

C=NC(=C)CN.CC1CC1=S

| product | reaction energy (kcal/mol) | barrier (kcal/mol) |
|---|---|---|
| C[C@@H]1C[C@]12CN=C(CN)CS2 | -53.9 ± 0.8 | 12.9 ± 0.8 |
| C[C@@H]1C[C@]12CC(CN)=NCS2 | -55.2 ± 0.8 | 18.9 ± 0.8 |
| C=NC(=C)CNS[C@@H]1C[C@@H]1C | -20.9 ± 0.8 | 41.8 ± 0.8 |

* * *

C=C=C=CSS.C[C@@H](Cl)[C@@H](C)Cl

| product | reaction energy (kcal/mol) | barrier (kcal/mol) |
|---|---|---|
| C=C=C(CSS)C[C@@H](Cl)[C@@H](C)Cl | -29.1 ± 0.8 | 55.6 ± 2.2 |

* * *

CC1=CC1NN.NCC1=CN1N

| product | reaction energy (kcal/mol) | barrier (kcal/mol) |
|---|---|---|
| C=C1[C@@H]([C@H]2[C@H](CN)N2N)[C@H]1NN | -65.8 ± 0.8 | 25.2 ± 0.8 |

* * *

S=C1COC1=S

| product | reaction energy (kcal/mol) | barrier (kcal/mol) |
|---|---|---|
| C=C1SSC1=O | -24.1 ± 0.4 | 37.0 ± 2.0 |
| S=C1SC12CO2 | 22.0 ± 0.4 | 48.4 ± 0.4 |
| C=O.S=C=C=S | 34.8 ± 2.1 | 56.7 ± 2.1 |

* * *

C/C=C1/NCB1C

| product | reaction energy (kcal/mol) | barrier (kcal/mol) |
|---|---|---|
| C=BCN/C=C/C | 21.3 ± 0.5 | 54.5 ± 0.5 |
| CCC1=NCB1C | -3.3 ± 0.5 | 67.1 ± 0.5 |
| C/[C-]=C1/[NH2+]CB1C | 51.9 ± 0.5 | 72.3 ± 0.5 |

* * *

C[C@@]1(Cl)BC[C@@H](Cl)N(N)C1

| product | reaction energy (kcal/mol) | barrier (kcal/mol) |
|---|---|---|
| CC1(Cl)BC[C]N(N)C1.Cl | 52.2 ± 0.7 | 69.2 ± 0.7 |
| CC1(Cl)[BH-]2CC(Cl)N([NH3+])C21 | 56.0 ± 0.7 | 74.5 ± 0.7 |

* * *

CC1(CCCBr)CC1

| product | reaction energy (kcal/mol) | barrier (kcal/mol) |
|---|---|---|
| Br.C=CCC1(C)CC1 | 21.7 ± 0.6 | 58.6 ± 0.6 |
| Br.C=C1CCCCC1 | -6.0 ± 0.6 | 75.7 ± 2.1 |
| C=C(CC)CCCBr | -6.4 ± 0.6 | 78.7 ± 0.6 |
| CC/C(C)=C\CCBr | -7.1 ± 0.6 | 94.9 ± 0.6 |